Computed reactions, easiest found (electronic energies, gas phase; products apart)

CC=C=C(OC)OCCC

| product | barrier (kcal/mol) | reaction energy (kcal/mol) |
|---|---|---|
| C/C=C/C(=O)OC.C=CC | 39 ± 1 | -28 ± 1 |
| C/C=C\C(=O)OC.C=CC | 39 ± 1 | -27 ± 1 |
| CCC#COC.CCC=O | 54 ± 1 | 18 ± 1 |
| C=O.CCC#COCCC | 57 ± 1 | 23 ± 1 |
| C/C=C(/CCC)C(=O)OC | 58 ± 2 | -50 ± 1 |
| C=CC.CC=C=C(O)OC | 72 ± 1 | 16 ± 1 |
| C=CC#COC.CCCO | 73 ± 1 | 29 ± 1 |
| CCCOC1=CC(C)CO1 | 97 ± 1 | -34 ± 1 |

* * *

O=C1CC1(O)[SiH2]Br

| product | barrier (kcal/mol) | reaction energy (kcal/mol) |
|---|---|---|
| C=C(O)C(=O)[SiH2]Br | 7 ± 1 | -28 ± 1 |
| O=CC/C(O)=[SiH]\Br | 43 ± 1 | -2 ± 1 |
| O=CC/C(O)=[SiH]/Br | 43 ± 1 | -2 ± 1 |

* * *

O=NC1=CCC1(Cl)N=O

| product | barrier (kcal/mol) | reaction energy (kcal/mol) |
|---|---|---|
| C=C/C(N=O)=C(/Cl)N=O | 33 ± 2 | 1 ± 2 |
| C=C/C(N=O)=C(\Cl)N=O | 41 ± 2 | -4 ± 2 |
| O=[N+]=C1C=CC1(Cl)N[O-] | 52 ± 2 | 14 ± 2 |
| O=NC1=CCC(Cl)=NO1 | 60 ± 2 | -34 ± 2 |
| O=NC1=C(N=O)C(Cl)C1 | 61 ± 2 | 2 ± 2 |
| O=NC1(Cl)C=C/C1=N\O | 81 ± 2 | -13 ± 2 |

* * *

C=C(CSP)/C(N)=C/CF

| product | barrier (kcal/mol) | reaction energy (kcal/mol) |
|---|---|---|
| C=CC(=N)C(=C)CSP.F | 29 ± 1 | 10 ± 1 |
| C[C@@]1(CSP)C(=N)[C@H]1CF | 66 ± 2 | 20 ± 1 |
| C=C(CSP)C(=N)CCF | 68 ± 1 | -1 ± 1 |
| C=C=C(N)C(=C)CSP.F | 80 ± 1 | 25 ± 1 |

* * *

C=C(C[SiH3])C(=S)Br

| product | barrier (kcal/mol) | reaction energy (kcal/mol) |
|---|---|---|
| [SiH3]CC1=C(Br)SC1 | 32 ± 1 | 4 ± 1 |
| C=C(C=S)C[SiH2]Br | 41 ± 1 | -37 ± 1 |
| [SiH3]CC(=C=S)CBr | 42 ± 1 | 5 ± 1 |
| CC1(C(=S)Br)C[SiH2]1 | 47 ± 1 | 6 ± 1 |
| C=C1C[SiH2]SC1Br | 47 ± 1 | -35 ± 1 |
| SC(Br)=C1C[SiH2]C1 | 61 ± 1 | 0 ± 1 |

* * *

C=C(O)C(C)(N)C=C(C)C

| product | barrier (kcal/mol) | reaction energy (kcal/mol) |
|---|---|---|
| C/C(N)=C/C(C)C.C=C=O | 49 ± 1 | 12 ± 1 |
| C=C(C)CC(C)(N)C(C)=O | 53 ± 1 | -12 ± 1 |
| C=C(C)/C=C(/C)N.C=CO | 66 ± 1 | 18 ± 1 |
| C=C1O[C@@H](C(C)C)[C@@]1(C)N | 67 ± 1 | 5 ± 1 |

* * *

O=C1CC[C@@H]2B[C@H]1OC2

| product | barrier (kcal/mol) | reaction energy (kcal/mol) |
|---|---|---|
| O=C1CCC2C[O+]=C[BH-]12 | 11 ± 1 | 9 ± 1 |
| C=CCCC(=O)C1BO1 | 26 ± 1 | 1 ± 1 |
| O=C1CC[C@H]2COB[C@H]12 | 43 ± 1 | -39 ± 1 |
| C1CC23[OH+][B-]24C1COC43 | 72 ± 1 | 52 ± 1 |
| O=CC1BC=C(O)CC1 | 81 ± 1 | -17 ± 1 |

* * *

C=C[C@@H]1SC[C@@H](C)C(C)=C1O

| product | barrier (kcal/mol) | reaction energy (kcal/mol) |
|---|---|---|
| C[C@@H]1CS[C@@H]2C(=O)[C@@]1(C)[C@H]2C | 44 ± 1 | -7 ± 1 |
| C=C/C=C(\O)[C@H](C)[C@H](C)C=S | 69 ± 1 | 15 ± 1 |
| C=CC1=C=C(C)C(C)CS1.O | 79 ± 1 | 42 ± 1 |
| C=CCSCC(C)C(C)=C=O | 93 ± 1 | 18 ± 1 |